Calculated reaction path (gas phase, no zero-point energy; ±0.4 kcal/mol)

COC(=O)CCl.C[O-] → CO.[CH2-]OC(=O)CCl (hydrogen transfer between molecules)

Start (Å)
C -2.06 -1.52 1.45
Cl -2.88 -3.04 0.98
C -0.61 -1.55 1.00
O 0.24 -2.17 1.60
O -0.46 -0.83 -0.09
C 0.89 -0.63 -0.60
H -2.09 -1.46 2.53
H -2.59 -0.70 0.99
H 1.54 -1.41 -0.19
H 1.22 0.40 -0.30
H 0.81 -0.74 -1.68
C 1.24 2.71 -1.09
O 1.59 2.07 0.05
H 2.07 3.30 -1.56
H 0.40 3.44 -0.98
H 0.90 2.02 -1.91

Saddle point (Å), 7.3 kcal/mol above the start
C -2.08 -1.71 1.50
Cl -2.74 -3.29 0.95
C -0.64 -1.55 1.06
O 0.27 -2.04 1.69
O -0.58 -0.84 -0.03
C 0.75 -0.46 -0.58
H -2.13 -1.72 2.59
H -2.72 -0.94 1.08
H 1.45 -1.23 -0.23
H 1.14 0.95 -0.20
H 0.61 -0.61 -1.65
C 1.38 2.68 -1.22
O 1.43 2.03 0.00
H 2.37 2.77 -1.70
H 0.98 3.70 -1.13
H 0.73 2.15 -1.94

Product (Å), 6.4 kcal/mol from the start
C -2.09 -1.38 0.67
Cl -2.93 -2.83 1.26
C -0.61 -1.62 0.39
O 0.06 -2.40 1.03
O -0.23 -0.82 -0.56
C 1.23 -0.63 -0.83
H -2.17 -0.62 1.45
H -2.59 -1.04 -0.23
H 1.71 -1.56 -0.50
H 1.67 0.72 -0.03
H 1.26 -0.61 -1.92
C 0.96 2.56 -0.12
O 1.84 1.66 0.46
H 1.49 3.43 -0.55
H 0.23 2.95 0.60
H 0.40 2.09 -0.94

Changing bonds at start, saddle and product (Å; atoms numbered as listed): C6-H10 1.12, 1.52, 1.63; H10-O13 1.75, 1.13, 1.07


CCl.[BH4-] → B.C.[Cl-] (loss of chloride)

Start (Å)
C -1.43 0.29 -0.48
Cl -2.98 0.95 -1.14
H -0.90 1.08 0.03
H -0.84 -0.09 -1.30
H -1.68 -0.51 0.22
B 1.57 -0.30 0.54
H 2.71 -0.61 0.87
H 1.18 -1.04 -0.37
H 1.55 0.87 0.16
H 0.81 -0.42 1.51

Saddle point (Å), 14.9 kcal/mol above the start
C -0.74 0.78 -0.46
Cl -2.50 1.81 -1.32
H -0.39 1.68 0.00
H -0.37 0.50 -1.43
H -1.33 0.08 0.10
B 1.08 -0.98 0.65
H 2.27 -0.76 0.79
H 0.85 -1.86 -0.16
H 0.61 0.10 0.16
H 0.50 -1.15 1.71

Product (Å), -12.8 kcal/mol from the start
C -0.54 0.13 -0.50
Cl -2.21 3.13 -1.02
H -1.05 1.10 -0.63
H -0.03 -0.16 -1.41
H -1.25 -0.63 -0.18
B 1.14 -0.87 0.82
H 2.11 -0.24 0.51
H 0.92 -1.88 0.23
H 0.19 0.36 0.31
H 0.71 -0.74 1.92

Changing bonds at start, saddle and product (Å; atoms numbered as listed): C1-Cl2 1.80, 2.22, 3.47; B6-H9 1.23, 1.28, 1.64; C1-H9 3.11, 1.63, 1.12